Calculated relative energies of isomers, eV (electronic energies, gas phase; best shapes found; from a machine-learned potential, ±0.03 eV)

| isomer | energy |
|---|---|
| ON[C@@H]1CCO[C@@H]1S | 0.00 |
| OCCC(C=S)NO | 0.42 |
| OCC[C@@H]1NO[C@@H]1S | 0.84 |
| [O-]NC(C=[SH+])CCO | 1.61 |

| isomer | energy |
|---|---|
| C=CC(=O)C1CC(=O)N1C | 0.00 |
| C=CC(=O)C1CC(OC)=N1 | 0.96 |
| C=CC(=O)/C=N/C(=C)OC | 1.15 |
| C=CC(=O)C1C=C(OC)N1 | 1.60 |
| COC1(CC=C=O)CC=N1 | 1.61 |
| C=C=C(O)C1CC(OC)=N1 | 2.03 |
| C=C=C1O[C@@]2(OC)C[C@@H]1N2 | 2.50 |

| isomer | energy |
|---|---|
| CCOB(O)OC(C)=O | 0.00 |
| CC(=O)CCOB(O)O | 0.33 |
| C/C(O)=C/COB(O)O | 0.85 |
| C/C(O)=C\COB(O)O | 0.98 |
| C=C(O)CCOB(O)O | 1.02 |

| isomer | energy |
|---|---|
| FC(F)[C@@H]1C[C@H]2CCC[C@@H]1C2 | 0.00 |
| C[C@@H](C(F)F)[C@H]1CC=CCC1 | 0.63 |
| FC(F)CCC1CC=CCC1 | 0.64 |
| C[C@@H]1CCC=C[C@H](C(F)F)C1 | 0.75 |
| CCCC1CC=C(C(F)F)C1 | 0.77 |
| C[C@H]1CCC=CC[C@H]1C(F)F | 0.81 |

| isomer | energy |
|---|---|
| NC(Cl)(NC=O)C(S)S | 0.00 |
| N[C@@]1(Cl)N[C@@H](O)S[C@@H]1S | 0.21 |
| NC(Cl)(/N=C/O)C(S)S | 0.49 |

| isomer | energy |
|---|---|
| CC1(C(F)=S)CC1=O | 0.00 |
| O[C@]12C[C@@]1(C(F)=S)C2 | 0.56 |
| C=C(C[C]O)C(F)=S | 1.49 |
| F[C@@]1(S)O[C@]23C[C@@]21C3 | 1.76 |